Calculated reactions, lowest barriers found (gas phase, no zero-point energy; products apart; closed-shell steps only; machine-learned potential)

{
  "reactant": "O=C1CN(CCl)O1",
  "reactions_kcal_mol": [
    {
      "product": "C=NCCl.O=C=O",
      "barrier": 33.2,
      "reaction_energy": -47.8,
      "error": 0.5,
      "type": "retro-[2+2] cycloaddition"
    },
    {
      "product": "O=C1CN(Cl)CO1",
      "barrier": 47.4,
      "reaction_energy": -18.2,
      "error": 0.5
    },
    {
      "product": "C=C(O)O/N=C/Cl",
      "barrier": 79.5,
      "reaction_energy": 15.3,
      "error": 0.5
    },
    {
      "product": "OC1=CN(CCl)O1",
      "barrier": 94.8,
      "reaction_energy": 32.9,
      "error": 0.5,
      "type": "[1,3] hydrogen shift"
    }
  ]
}

{
  "reactant": "OC1(F)OCO1",
  "reactions_kcal_mol": [
    {
      "product": "F.O=C1OCO1",
      "barrier": 33.2,
      "reaction_energy": -5.2,
      "error": 0.4,
      "type": "loss of hydrogen fluoride"
    },
    {
      "product": "C=O.O=C(O)F",
      "barrier": 35.5,
      "reaction_energy": -6.4,
      "error": 0.4,
      "type": "retro-[2+2] cycloaddition"
    },
    {
      "product": "FC1=[O+][CH-]O1.O",
      "barrier": 85.3,
      "reaction_energy": 64.3,
      "error": 0.4,
      "type": "loss of water"
    }
  ]
}

{
  "reactant": "C[C@@H]1C[C@@](C)(CS)ON1",
  "reactions_kcal_mol": [
    {
      "product": "C=C(CS)CC(C)NO",
      "barrier": 66.9,
      "reaction_energy": 14.2,
      "error": 0.6
    },
    {
      "product": "CC(N)CC(=O)CCS",
      "barrier": 74.6,
      "reaction_energy": -36.1,
      "error": 2.1
    },
    {
      "product": "C=S.C[C@@H]1C[C@H](C)ON1",
      "barrier": 79.7,
      "reaction_energy": 30.4,
      "error": 0.7
    },
    {
      "product": "C/C(=C/C(C)NO)CS",
      "barrier": 80.9,
      "reaction_energy": 12.2,
      "error": 0.6
    }
  ]
}